Isomers, calculated energies in kJ/mol (gas phase, no zero-point energy; best shapes found)

CC1CNCCC1=N < C/C=C1\CCNCN1 < C=NCCC(=N)CC < C=NCC/C(N)=C\C < C=N/C(=C/C)CCN < C=NCN/C(C)=C/C < C/C=C1\[CH-]CNC[NH2+]1 < C/C=C1\[CH-]C[NH2+]CN1
0, 40 ± 2, 69 ± 2, 86 ± 2, 95 ± 2, 107 ± 2, 285 ± 2, 310 ± 2

C[C@H]1[C@H](C)P[C@H](N)[C@@]1(C)O < C/C=C(\C)[C@](C)(O)[C@@H](N)P < CC[C@]1(C)O[C@]1(C)[C@@H](N)P
0, 93 ± 3, 131 ± 3

O=C(P)C1=CCCC1 < OC(=P)C1=CCCC1 < O/C(P)=C1/C=CCC1 < C1=C(C2OP2)CCC1 < O=C1PC12CCCC2
0, 18 ± 2, 31 ± 2, 35 ± 2, 54 ± 2

C/N=C\C=C/N < CNC=C=CN < CNC#CCN < C/N=C\[C-]1C[NH2+]1
0, 81 ± 2, 112 ± 2, 271 ± 2

C=C1CC[C@@H](F)[C@@H]1C < CCC1=C(C)C(F)C1 < CCC1=C[C@H](F)[C@@H]1C < C=CC(F)CC1CC1 < C[C@H]1[C@@H](F)CC12CC2 < C[C@H](F)[C@H](C)C1=CC1
0, 79 ± 2, 91 ± 2, 112 ± 2, 117 ± 2, 192 ± 2

C=C=N/C(Br)=C/N < C=C=N/C(Br)=C\N < C#C/N=C(/Br)CN
0, 5 ± 2, 74 ± 2

CCC[C@H]1C[C@@H](C)CS1 < CCCC[C@H]1SC[C@H]1C < CCC/C=C/C(C)CS
0, 72 ± 3, 79 ± 3

N/C=N/C(N)(Cl)N=O < N/C(Cl)=N/C(N)N=O < N/C(N=O)=N/C(N)Cl
0, 12 ± 2, 19 ± 9

CC1=CCON=C1Br < CC1=C(Br)NOC=C1 < CC1=C(Br)N2OC2C1 < C=C/C(C)=C(/Br)N=O
0, 37 ± 2, 45 ± 2, 92 ± 2

COC(C)C(=O)C(C)(C)C < C=C(C)[C@@](C)(O)[C@@H](C)OC < C=C(C(C)OC)C(C)(C)O < CO/C(C)=C(\C)C(C)(C)O < CO[C@H](C)[C@]1(C)OC1(C)C < COCCC1(C)OC1(C)C
0, 41 ± 2, 48 ± 2, 51 ± 2, 69 ± 2, 83 ± 2